Calculated relative energies of isomers, kcal/mol (gas phase, electronic energies; best shapes found; from a machine-learned potential, ±0.4 kcal/mol)

isomer,energy
C#CC(=O)C1(CC=O)CC1,0.0
C#CC1=C2CCOC(C2)O1,28.1
C=C=C1OC2CC1=CCO2,30.5
C=C=C1O[C@@H]2C[C@]13C[C@H]3O2,39.9

isomer,energy
C=C1C[C@@H](CO)C[C@H]1O,0.0
CC(=O)[C@H]1C[C@@H](CO)C1,1.6
C=C(O)[C@H]1C[C@@H](CO)C1,14.2

isomer,energy
C=CCC#COCC=O,0.0
C=C(OCC=O)C1=CC1,2.0
O=CCOC1=C2CC2C1,23.5

isomer,energy
CC(=N)C(C)Cl,0.0
CC(=N)CCCl,0.2
C/C(N)=C/CCl,1.6
C[C@@]1(N)C[C@H]1Cl,15.9